Loss of water, calculated (gas phase, electronic energies; products apart; closed-shell steps only)

barrier, reaction energy in kcal/mol
C=NC(=C=CNCO)CC → C=NC=C=C(CC)N=C.O: 62.6 ± 0.7, +14.7 ± 0.7
OC[SiH2]O → C1O[SiH2]1.O: 49.8 ± 0.3, +39.4 ± 0.3
CC(O)(/C=C\Br)OCN → CC(=C=CBr)OCN.O: 73.3 ± 0.6, +29.8 ± 0.6
N=C[C@H]1CN(O)[C@H]2N[C@@H]12 → N=C[C@H]1C=N[C@H]2N[C@@H]12.O: 56.8 ± 0.6, -22.6 ± 0.6
C=C(O)C(C#N)CF → C=C=C(C#N)CF.O: 70.0 ± 0.6, +28.1 ± 0.6
CC[C@](O)(S)[C@@H](N)O → CCC(O)(S)C=N.O: 60.9 ± 0.6, +14.0 ± 0.6